Computed reactant, transition state and product (gas phase, no zero-point energy; ±0.5 kcal/mol)

O=C1C2=COC12[SiH3] → O=CC1=C([SiH3])C1=O (ring opening)

11
reactant, positions in Å
O -2.56 -0.02 -0.57
C -1.47 0.38 -0.39
C -0.36 1.26 -0.58
C -0.08 1.87 0.66
O 0.29 0.79 1.37
C -0.04 -0.03 0.23
Si 0.96 -1.52 -0.24
H -0.24 2.83 1.13
H 0.89 -2.53 0.83
H 2.36 -1.13 -0.47
H 0.35 -2.03 -1.48

11
transition state, 13.6 kcal/mol above the reactant
O -2.88 0.14 -0.34
C -1.71 0.35 -0.40
C -0.59 1.20 -0.64
C -0.10 1.77 0.55
O 0.23 0.81 1.35
C -0.33 -0.16 -0.14
Si 0.97 -1.48 -0.27
H 0.01 2.80 0.87
H 0.86 -2.35 0.90
H 2.30 -0.84 -0.36
H 0.67 -2.22 -1.51

11
product, -51.8 kcal/mol relative to the reactant
O -2.80 0.24 -0.99
C -1.69 0.29 -0.53
C -0.64 0.93 0.18
C 0.06 2.00 0.93
O 1.08 1.77 1.53
C -0.40 -0.33 -0.28
Si 0.84 -1.71 -0.41
H -0.40 3.00 0.91
H 0.48 -2.70 0.62
H 2.19 -1.17 -0.18
H 0.73 -2.29 -1.75

Changing bonds at start, saddle and product (Å; atoms numbered as listed): O5–C6 1.44, 1.86, 3.14